Lowest calculated barriers found (gas phase, electronic energies; from a machine-learned potential)

C[C@H]1C[C@@H](C#CC#N)N1[SiH3]

| product | barrier (kcal/mol) | reaction energy (kcal/mol) | kind |
|---|---|---|---|
| CC(CC=C=CC#N)N=[SiH2] | 44.1 ± 0.7 | +9.9 ± 0.7 |  |
| C=CCC(C#CC#N)N[SiH3] | 66.8 ± 2.1 | -4.0 ± 0.7 |  |
| C[C@H]1C[C@H]2C#C[C]N[SiH2]N12 | 87.8 ± 0.7 | +55.2 ± 0.7 |  |